Computed activation energies (electronic energies, gas phase; ±3 kJ/mol)

Start: C/C=C/N(C)OC(C)=O

| product | barrier (kJ/mol) |
|---|---|
| C/N=C/C(C)OC(C)=O | 102 |
| C=N/C=C/C.CC(=O)O | 155 |
| C/N=C\C(C)OC(C)=O | 170 |
| C=C=O.CC/C=[N+](/C)[O-] | 224 |